Partners for CC(=O)/C=C/OC(F)(F)F: lowest calculated barriers found (electronic energies, gas phase; relative to separate molecules; machine-learned potential, ±0.9 kcal/mol)

| partner | products | barrier (kcal/mol) | reaction energy (kcal/mol) |
|---|---|---|---|
| pyridine | CC(=O)[C@@H]1C2C=CN(C=C2)[C@H]1OC(F)(F)F | 42.6 | 13.3 |
| hydrogen cyanide | CC1=CC(OC(F)(F)F)N=CO1 | 26.0 | -18.6 |
| dimethylamine | C/C(O)=C/C(OC(F)(F)F)N(C)C | 10.2 | -16.4 |
| ethanol | CCOC(CC(C)=O)OC(F)(F)F | 46.6 | -23.0 |
| formic acid | CC(=O)CC(OC=O)OC(F)(F)F | 28.9 | -16.4 |